Computed reactions, easiest found (gas phase, no zero-point energy; reactants and products apart; closed-shell steps only)

Reactions of CCC(Cl)(CCC[SiH3])OC
* CC/C(=C/CC[SiH3])OC.Cl, activation energy 36 ± 1 kcal/mol; energy change 22 ± 1 kcal/mol
* C/C=C(/CCC[SiH3])OC.Cl, activation energy 38 ± 1 kcal/mol; energy change 21 ± 1 kcal/mol
* CC/C(Cl)=C/CC[SiH3].CO, activation energy 73 ± 1 kcal/mol; energy change 20 ± 1 kcal/mol
* C/C=C(/Cl)CCC[SiH3].CO, activation energy 79 ± 1 kcal/mol; energy change 21 ± 1 kcal/mol

* * *

Reactions of O.O/C=C/Cc1ccccc1
* OC(O)CCc1ccccc1, activation energy 52 ± 1 kcal/mol; energy change -19 ± 1 kcal/mol
* O/C=C/CC1=CC=CC(O)C1, activation energy 73 ± 1 kcal/mol; energy change 20 ± 1 kcal/mol
* O/C=C/CC1=CC=CCC1O, activation energy 74 ± 1 kcal/mol; energy change 21 ± 1 kcal/mol
* O/C=C/CC1=CC(O)CC=C1, activation energy 74 ± 1 kcal/mol; energy change 21 ± 1 kcal/mol
* O/C=C/C[C@H]1C=CC=C[C@@H]1O, activation energy 77 ± 1 kcal/mol; energy change 22 ± 1 kcal/mol

* * *

Reactions of COC(=O)/C=C\O.O=CO
* COC(=O)CC(O)OC=O, activation energy 37 ± 1 kcal/mol; energy change -10 ± 1 kcal/mol
* COC(=O)C(C=O)C(O)O, activation energy 38 ± 1 kcal/mol; energy change 2 ± 1 kcal/mol
* COC1=C[C@H](O)O[C@H](O)O1, activation energy 46 ± 1 kcal/mol; energy change 21 ± 1 kcal/mol
* COC(=C=CO)OC(O)O, activation energy 62 ± 1 kcal/mol; energy change 54 ± 1 kcal/mol

* * *

Reactions of CN(C)C.O/C=C/F
* CN(C)CC(O)CF, activation energy 59 ± 2 kcal/mol; energy change -31 ± 1 kcal/mol
* C[C@H](O)[C@@H](F)N(C)C, activation energy 75 ± 1 kcal/mol; energy change -39 ± 1 kcal/mol